Lowest calculated barriers found (electronic energies, gas phase; products apart; ±2 kJ/mol)

Reactant: C/[O+]=C\B(O)O
Product: C[OH+]B(O)C=O
Barrier: 208 kJ/mol
Reaction energy: 46 kJ/mol

Reactant: N=C(O)CN(O)SN
Product: NSN(O)CC(N)=O
Barrier: 149 kJ/mol
Reaction energy: -52 kJ/mol

Reactant: N=C(O)CN(O)SN
Product: N=C(O)/C=N/SN.O
Barrier: 197 kJ/mol
Reaction energy: -111 kJ/mol

Reactant: N=C(O)CN(O)SN
Product: NC1(O)CN(O)SN1
Barrier: 226 kJ/mol
Reaction energy: -3 kJ/mol

Reactant: N=C(O)CN(O)SN
Product: N=C(O)CN=O.NS
Barrier: 233 kJ/mol
Reaction energy: 108 kJ/mol

Reactant: N=C(O)CN(O)SN
Product: NSN1CC(N)(O)O1
Barrier: 241 kJ/mol
Reaction energy: 42 kJ/mol